Calculated reaction energies (gas phase, electronic energies; reactants and products apart; machine-learned potential, ±3 kJ/mol)

reaction, reaction energy (kJ/mol)
CC#CCOOC.FB(F)F -> COOC/C(F)=C(\C)B(F)F | 23
CC#CCOOC.FB(F)F -> CC#CC(OOC)B(F)F.F | 138
C1=CCC=C1.C=CCCOOC -> COOCCCCC1C=CC=C1 | -99